Cycloaddition, calculated barrier (gas phase, no zero-point energy; relative to separate molecules; machine-learned potential, ±1.2 kcal/mol)

(barrier; kcal/mol)
FC(F)(F)c1ccc(-c2ccc[nH]2)cc1.O=[O+][O-] → FC(F)(F)C1=C[C@H]2OOO[C@@]2(c2ccc[nH]2)C=C1: 12.2
N#Cc1ccc(-c2ccc[nH]2)cc1.O=[O+][O-] → N#CC1=C[C@H]2OOO[C@@]2(c2ccc[nH]2)C=C1: 13.0
N#Cc1ccc(-c2ccc[nH]2)cc1.O=[O+][O-] → N#CC1=CC=C(c2ccc[nH]2)[C@H]2OOO[C@@H]12: 13.3
C#[N+][O-].c1ccc(Oc2ccc[nH]2)cc1 → C1=C[C@H]2ON=C[C@H]2C(Oc2ccc[nH]2)=C1: 21.9